Reactions found by calculation (electronic energies, gas phase; products apart; machine-learned potential, ±0.6 kcal/mol)

reactant: CC#C[CH:1]([Cl:2])[CH2:3]CC
product: CC#C/[CH:1]=[CH:3]/CC.[ClH:2]
bonds: broken C1–Cl2, C3–H4; formed Cl2–H4
barrier: 52.9 kcal/mol
reaction energy: 14.0 kcal/mol

reactant: CCC[CH:2](C#[C:1]C)[Cl:3]
product: CCC[CH:2]=C=[C:1](C)[Cl:3]
bonds: broken C2–Cl3; formed C1–Cl3
barrier: 53.7 kcal/mol
reaction energy: 0.8 kcal/mol

reactant: CCC[CH:2](C#C[CH3:1])[Cl:3]
product: CCC[CH:2]=C=C=[CH2:1].[ClH:3]
bonds: broken C1–H4, C2–Cl3; formed Cl3–H4
barrier: 57.3 kcal/mol
reaction energy: 27.1 kcal/mol

reactant: C[C:1]#C[CH:2](Cl)[CH2:3][CH2:4]C
product: C[CH:1]=C=[CH:2]Cl.C[CH:4]=[CH2:3]
bonds: broken C2–C3, C4–H5; formed C1–H5
barrier: 61.7 kcal/mol
reaction energy: 28.1 kcal/mol

reactant: CC#C[CH:1]([Cl:2])[CH2:3]CC
product: CC#C[CH2:1][CH:3](CC)[Cl:2]
bonds: broken C1–Cl2, C3–H4; formed C1–H4, Cl2–C3
barrier: 69.8 kcal/mol
reaction energy: -3.5 kcal/mol

reactant: C[C:1]#[C:2]C(Cl)CC[CH3:3]
product: C[C:1]1=[CH:2]C(Cl)CC[CH2:3]1
bonds: broken C3–H4; formed C1–C3, C2–H4
barrier: 80.6 kcal/mol
reaction energy: -35.1 kcal/mol